Computed reactions, easiest found (gas phase, electronic energies; reactants and products apart; closed-shell steps only; machine-learned potential)

Reactant: CCNCCS.CS/N=C\CF
Product: CCNCCSC(CF)NSC
Barrier: 40.8 ± 0.9 kcal/mol
Reaction energy: -15.4 ± 0.8 kcal/mol

Reactant: CCNCCS.CS/N=C\CF
Product: CCNC[C@H](S)[C@@H](CF)NSC
Barrier: 87.3 ± 0.8 kcal/mol
Reaction energy: -16.1 ± 0.8 kcal/mol

Reactant: CCNCCS.CS/N=C\CF
Product: CCNCCS/C=N\SC.CF
Barrier: 88.0 ± 0.8 kcal/mol
Reaction energy: -3.1 ± 0.8 kcal/mol

Reactant: C#C/C=C/C(=O)OCP(C)C
Product: C#CCC=C=O.CP(C)C=O
Barrier: 69.8 ± 0.8 kcal/mol
Reaction energy: 34.9 ± 0.8 kcal/mol

Reactant: O=CCOC(=O)/C=C\C1CO1
Product: CC(=O)/C=C\C(=O)OCC=O
Barrier: 61.8 ± 2.1 kcal/mol
Reaction energy: -25.3 ± 0.4 kcal/mol

Reactant: COC(C)(F)P(C)C
Product: C=C(OC)P(C)C.F
Barrier: 49.0 ± 0.6 kcal/mol
Reaction energy: 15.4 ± 0.6 kcal/mol

Reactant: COC(C)(F)P(C)C
Product: C=C(F)OC.CPC
Barrier: 74.9 ± 0.6 kcal/mol
Reaction energy: 28.1 ± 0.6 kcal/mol